Computed reactions and barriers (gas phase, no zero-point energy; reactants and products apart; machine-learned potential)

C[CH:1]1[CH2:2]C=C(N)[O:3][CH2:4]1>>C[CH:1]=[CH2:4].NC(C=[CH2:2])=[O:3]
broken C1–C2, O3–C4
reaction energy 14.7 ± 0.6 kcal/mol, barrier 48.5 ± 0.6 kcal/mol

CC1COC([NH2:2])=[CH:1]C1>>CC1COC(=[NH:2])[CH2:1]C1
broken N2–H3; formed C1–H3
reaction energy -5.6 ± 0.6 kcal/mol, barrier 60.8 ± 0.6 kcal/mol

CC1CC=[C:1]([NH2:2])[O:3]C1>>CC(CC=[C:1]=[NH:2])C[OH:3]
broken C1–O3, N2–H4; formed O3–H4
reaction energy 25.3 ± 0.6 kcal/mol, barrier 64.8 ± 0.6 kcal/mol

C[CH:1]1CC=C(N)[O:2][CH2:3]1>>C[C:1](C/C=C(/N)[OH:2])=[CH2:3]
broken C1–H4, O2–C3; formed O2–H4
reaction energy 10.2 ± 0.6 kcal/mol, barrier 77.7 ± 0.6 kcal/mol

C[C:1]1(C#N)C=C(N)[O:2]1>>C/[C:1](C#N)=C/C(N)=[O:2]
broken C1–O2
reaction energy -38.4 ± 0.6 kcal/mol, barrier 21.4 ± 0.6 kcal/mol

C[C:1]1(C#N)[CH:2]=[C:3](N)[O:4]1>>C[C:1](C#N)=[O:4].N[C:3]#[CH:2]
broken C1–C2, C3–O4
reaction energy 27.2 ± 0.6 kcal/mol, barrier 54.8 ± 0.6 kcal/mol

C=C1C2O[B:1]12.N#C[C:2]1(N)C=[N:3]1>>C=C1C2O[B-:1]12/[N:3]=C\[C:2](=[NH2+])C#N
broken C2–N3; formed B1–N3
reaction energy -95.7 ± 2.2 kcal/mol, barrier -1.9 ± 2.1 kcal/mol

N#CC1(N)C=[N:2]1.O1B2C(=[CH2:1])C12>>N#C[C@]1(N)C=[N+:2]1[CH2:1]C1=[B-]2O[C@H]21
formed C1–N2
reaction energy 9.4 ± 2.1 kcal/mol, barrier 18.6 ± 2.2 kcal/mol

NC1(C#[N:2])C=N1.O1B2C(=[CH2:1])C12>>N[C@@]1(C#[N+:2][CH2:1]C2=[B-]3O[C@H]32)C=N1
formed C1–N2
reaction energy 21.0 ± 2.1 kcal/mol, barrier 31.5 ± 2.1 kcal/mol